Partners for CCCC=O: lowest calculated barriers found (electronic energies, gas phase; relative to separate molecules; closed-shell steps only)

barrier and reaction energy in kcal/mol
trimethylphosphine → CCCC(O)CP(C)C   77.4 ± 0.6   -11.4 ± 0.6
hydrogen bromide → CCCC(O)Br   16.9 ± 0.4   -12.6 ± 0.5
cyclopentadiene → CCCC(=O)C1C=CCC1   42.0 ± 0.4   -25.2 ± 0.4
furan → CCC[C@H]1O[C@H]2C=C[C@@H]1O2   28.1 ± 0.4   3.7 ± 0.4
methanethiol → CCCC(O)SC   34.9 ± 0.5   -14.5 ± 0.5
methylamine → CCCC(O)NC   26.3 ± 0.5   -12.7 ± 0.5
water → CCCC(O)O   36.9 ± 0.2   -10.4 ± 0.2
1-methoxybutadiene → C=CCC(OC)O/C=C/CC   39.1 ± 0.5   -7.1 ± 0.4